Loss of hydrogen fluoride, calculated (gas phase, electronic energies; products apart; closed-shell steps only; ±0.5 kcal/mol)

barrier, reaction energy in kcal/mol
CN1C=COC1F → C[n+]1[c-]coc1.F: 36.6, 40.6
O[C@@]1(F)CC[C@H]1F → F.O=C1CCC1F: 48.3, 13.2
C[C@@H]1[C@@H](OC#CO)[C@@]1(N)F → C[C@H]1C(=N)[C@@H]1OC#CO.F: 60.0, 25.8
O[C@@]1(F)CC[C@H]1F → F.OC1=CCC1F: 63.6, 24.8
C[SiH2]/C(NSC)=C(\C)F → C=C=C(NSC)[SiH2]C.F: 64.1, 29.5
CC(C)=CCF → C=C=C(C)C.F: 74.7, 22.3